Reactions found by calculation (electronic energies, gas phase; products apart; closed-shell steps only; machine-learned potential, ±0.03 eV)

reactant: CC[N:2](C=[CH2:1])[CH:3](SC)[CH3:4]
product: CC/[N:2]=C/[CH3:1].CS[CH:3]=[CH2:4]
bonds: broken N2-C3, C4-H5; formed C1-H5
barrier: 2.48 eV
reaction energy: +0.61 eV

reactant: CSC(C)[N:2](C=[CH2:1])[CH2:3][CH3:4]
product: CSC(C)/[N:2]=C/[CH3:1].[CH2:3]=[CH2:4]
bonds: broken N2-C3, C4-H5; formed C1-H5
barrier: 2.53 eV
reaction energy: +0.68 eV

reactant: CCN(C=[CH2:1])C(C)[S:2][CH3:3]
product: CC/[N+](=C/[CH2:1][CH3:3])C(C)[S-:2]
bonds: broken S2-C3; formed C1-C3
barrier: 3.04 eV
reaction energy: +0.63 eV